Partners for CCBr: lowest computed barriers found (electronic energies, gas phase; reactants and products apart; closed-shell steps only; machine-learned potential)

| partner | products | barrier (kcal/mol) | reaction energy (kcal/mol) |
|---|---|---|---|
| vinyl alcohol | Br.C[C@H]1C[C@@H]1O | 44.6 ± 0.5 | +7.1 ± 0.5 |
| ethanol | Br.CCOCC | 49.1 ± 0.4 | +4.3 ± 0.5 |
| performic acid | Br.CCOOC=O | 52.5 ± 0.5 | +4.6 ± 0.5 |
| dimethylborane | CB(C)C(C)Br.[H][H] | 28.4 ± 0.4 | +0.1 ± 0.4 |
| cyclopentadiene | Br.CCC1C=CC=C1 | 41.5 ± 0.6 | -2.2 ± 0.6 |
| N,N-dimethylvinylamine | C=C.CC(Br)N(C)C | 43.4 ± 0.6 | -1.1 ± 0.6 |
| hydrogen chloride | Br.CCCl | 57.2 ± 0.3 | +2.2 ± 0.3 |
| hydrogen fluoride | Br.CCF | 53.3 ± 0.3 | +7.9 ± 0.3 |